Calculated relative energies of isomers, kcal/mol (electronic energies, gas phase; best shapes found; from a machine-learned potential)

Cc1ccc(C(Cl)CC[O-])cc1 < Cc1ccc([C-](Cl)CCO)cc1 < Cc1ccc(OCC[CH-]Cl)cc1 < Cc1ccc(C(Cl)C[CH-]O)cc1
0.0, 3.2 ± 0.8, 29.5 ± 0.8, 38.5 ± 0.8

CC(C)C1CCN=C1S < C/N=C1\SC1(C)C(C)C < CC(C)C1(C)CN=C1S ≈ C=C(/C(S)=N\C)C(C)C < C=N/C(S)=C(\C)C(C)C < C/N=C(/S)[C@@]1(C)C[C@H]1C < C=[NH+]/C([S-])=C(\C)C(C)C
0.0, 19.6 ± 0.6, 21.8 ± 0.6, 21.8 ± 0.6, 23.5 ± 0.6, 26.3 ± 0.6, 45.4 ± 0.6

CC(=O)C(=S)N(C)C < C/N=C(/SC)C(C)=O < C=C(O)C(=S)N(C)C < C=C([O-])C(S)=[N+](C)C
0.0, 7.7 ± 0.6, 8.6 ± 0.6, 40.7 ± 0.6

CC(N)([O-])Cc1ccc(Cl)cc1 < CC(N)(O)[CH-]c1ccc(Cl)cc1 < CC(N)(O)Cc1[c-]cc(Cl)cc1 < CC(N)(O)Cc1c[c-]c(Cl)cc1 < CC1(N)C[C-]2C=CC(Cl)(C=C2)O1
0.0, 9.6 ± 0.8, 12.0 ± 0.8, 20.6 ± 0.8, 64.6 ± 1.0

CC(C)(O)C(=C=N)ON < CC1(C)OC(N)=C1ON < CC(C)(O)C1(ON)C=N1
0.0, 1.6 ± 0.6, 6.4 ± 0.6

CC(=O)CP < C=C(O)CP < CC1(O)CP1
0.0, 11.9 ± 0.3, 13.2 ± 0.4